Easiest reactions found, calculated (gas phase, no zero-point energy; reactants and products apart; closed-shell steps only)

# C=C(C(=O)S)C(=O)NC
* C=C(C(=O)NC)C(O)=S, barrier 129 ± 3 kJ/mol, energy change +17 ± 3 kJ/mol  ([1,3] hydrogen shift)
* C=C=C(O)NC.O=C=S, barrier 186 ± 3 kJ/mol, energy change +158 ± 3 kJ/mol
* C=[NH+]/C([O-])=C(\C)C(=O)S, barrier 238 ± 3 kJ/mol, energy change +170 ± 3 kJ/mol  ([1,5] hydrogen shift)
* C=[NH+]/C([O-])=C(/C)C(=O)S, barrier 264 ± 3 kJ/mol, energy change +82 ± 3 kJ/mol  ([1,5] hydrogen shift)

---

# O[C@]12C[C@@]1(Cl)SS2
* OC(=S)CC(=S)Cl, barrier 94 ± 9 kJ/mol, energy change -109 ± 2 kJ/mol
* C=C1SSC1=O.Cl, barrier 132 ± 2 kJ/mol, energy change -81 ± 2 kJ/mol  (loss of hydrogen chloride)
* [OH+]=C1CC1(Cl)S[S-], barrier 154 ± 9 kJ/mol, energy change +150 ± 9 kJ/mol  (ring opening)

---

# C=C(O)P(C)Cl.OCCSNO
* CP(Cl)C(C)(O)N(O)SCCO, barrier 206 ± 4 kJ/mol, energy change -82 ± 4 kJ/mol  (addition)
* CP(Cl)C(O)CONSCCO, barrier 229 ± 4 kJ/mol, energy change -38 ± 4 kJ/mol  (addition)
* C.C=C(O)P(Cl)ONSCCO, barrier 306 ± 4 kJ/mol, energy change -32 ± 4 kJ/mol
* CP(Cl)C(O)CN(O)SCCO, barrier 349 ± 4 kJ/mol, energy change -69 ± 4 kJ/mol  (addition)

---

# CSC1=NN(C)CN1
* CSN1[C]NCN1C, barrier 259 ± 2 kJ/mol, energy change +165 ± 2 kJ/mol  ([1,2] shift of a group)
* CSC1[N-]N(C)C=[NH+]1, barrier 275 ± 3 kJ/mol, energy change +86 ± 2 kJ/mol  (hydrogen shift)
* [CH2-]/[NH+]=C(/N=N/C)SC, barrier 278 ± 9 kJ/mol, energy change +157 ± 2 kJ/mol  (ring opening)
* CN1CNC(=S)N1C, barrier 281 ± 2 kJ/mol, energy change -29 ± 2 kJ/mol  ([1,3] shift of a group)
* C=NCNC(=N)SC, barrier 308 ± 2 kJ/mol, energy change -42 ± 2 kJ/mol

---

# FSC1NO1
* O=CNSF, barrier 132 ± 9 kJ/mol, energy change -281 ± 1 kJ/mol
* F.S=C1NO1, barrier 260 ± 2 kJ/mol, energy change -45 ± 2 kJ/mol  (loss of hydrogen fluoride)

---

# CNC(C)(C)N[C@]1(Cl)C[C@@H]1C
* CNC(C)(C)/N=C1/CC1C.Cl, barrier 152 ± 3 kJ/mol, energy change +113 ± 3 kJ/mol  (loss of hydrogen chloride)
* CC(C)=N[C@]1(Cl)C[C@@H]1C.CN, barrier 191 ± 3 kJ/mol, energy change +73 ± 3 kJ/mol  (loss of methylamine)

---

# CC1(C2OS2)CC1
* CC1(C(=O)S)CC1, barrier 188 ± 9 kJ/mol, energy change -169 ± 2 kJ/mol

---

# C#C[C@]1(Cl)SC[C@H]1C
* CC1CSC=C=C1Cl, barrier 228 ± 2 kJ/mol, energy change +8 ± 2 kJ/mol  ([1,3] shift of a group)
* C#CC(=S)Cl.C=CC, barrier 244 ± 9 kJ/mol, energy change +103 ± 2 kJ/mol  (retro-[2+2] cycloaddition)
* C=C=C(Cl)SCC=C, barrier 266 ± 2 kJ/mol, energy change +17 ± 2 kJ/mol
* C#CC(S)(Cl)C(=C)C, barrier 284 ± 9 kJ/mol, energy change +28 ± 2 kJ/mol

---

# CO[C@H]1N[C@@H]1C.O[C]C1=NS1
* CO[C@H]1N[C@@H]1C.O=C=C1NS1, barrier -44 ± 3 kJ/mol, energy change -142 ± 3 kJ/mol

---

# C#CC([SiH3])/C(C)=C\O
* C=C1[C@H]([SiH3])[C@]1(C)C=O, barrier 175 ± 2 kJ/mol, energy change -25 ± 2 kJ/mol
* C#C/C=C(/C)C=O.[SiH4], barrier 264 ± 2 kJ/mol, energy change +76 ± 2 kJ/mol
* C#C[C@H]([SiH3])[C@@H](C)C=O, barrier 294 ± 2 kJ/mol, energy change -19 ± 2 kJ/mol  ([1,3] hydrogen shift)

---

# C1=NN2CN12.O=C1NCOO1
* C1=NN2CN12.OC1=NCOO1, barrier 144 ± 3 kJ/mol, energy change +54 ± 3 kJ/mol  (hydrogen shift, carried by another molecule)

---

# C=C1CC1Br.OCC(F)CCl
* C[C@]1(OC[C@H](F)CCl)C[C@@H]1Br, barrier 204 ± 3 kJ/mol, energy change -119 ± 3 kJ/mol  (addition)
* F[C@H](CCl)COC[C@@H]1C[C@@H]1Br, barrier 214 ± 3 kJ/mol, energy change -108 ± 3 kJ/mol  (addition)
* C[C@]1(OC[C@@H](F)CCl)C[C@H]1Br, barrier 217 ± 3 kJ/mol, energy change -114 ± 3 kJ/mol  (addition)
* F[C@H](CCl)COC[C@H]1C[C@H]1Br, barrier 221 ± 3 kJ/mol, energy change -103 ± 3 kJ/mol  (addition)